Computed reactions, easiest found (gas phase, electronic energies; products apart; ±1.3 kJ/mol)

COC(=O)OCCO
* COC1(O)OCCO1, reaction energy 48 kJ/mol, activation energy 192 kJ/mol
* C=CO.COC(=O)O, reaction energy 49 kJ/mol, activation energy 227 kJ/mol
* CO.O=C1OCCO1, reaction energy 50 kJ/mol, activation energy 237 kJ/mol
* CC=O.COC(=O)O, reaction energy 10 kJ/mol, activation energy 269 kJ/mol
* C=COC(=O)OC.O, reaction energy 54 kJ/mol, activation energy 320 kJ/mol
* C=O.COC(=O)OC, reaction energy 89 kJ/mol, activation energy 379 kJ/mol
* CO[C]O.O=CCO, reaction energy 273 kJ/mol, activation energy 453 kJ/mol